[1,3] hydrogen shift, calculated (gas phase, no zero-point energy; closed-shell steps only; machine-learned potential, ±0.6 kcal/mol)

(reaction energy, barrier; kcal/mol)
[BH3-]C(C=[N+](C)C)OC → BC(CN(C)C)OC: -6.4, 3.9
O=NCC(=S)C1CN1 → O/N=C\C(=S)C1CN1: -15.9, 58.3
CNC(C)C(=O)C(=S)Cl → CN/C(C)=C(/O)C(=S)Cl: -11.5, 67.7
C#CCC/N=C(/N)[O-] → C#CCCNC(=N)[O-]: +1.9, 40.4
CC(CF)C(N)=S → CC(CF)C(=N)S: +12.2, 39.8
OC1C[SiH2]C(=S)N1S → OC1C[SiH]=C(S)N1S: +35.2, 58.4